[R]C1=CCC1 with vinyl alcohol (addition): computed barriers against R (electronic energies, gas phase; relative to separate molecules; lowest routes found; ±2 kJ/mol)

R = carboxy: C=CO.O=C(O)C1=CCC1 → C[C@H](O)[C@@H]1CC=C1C(=O)O

R,barrier relative to R = H / kJ/mol,reaction energy / kJ/mol
aminomethyl,3,-113
methylthio,-9,-110
carboxy,-5,-108
bromo,-6,-108
H,0,-105
(R = H: 163 kJ/mol)